Computed reactions, easiest found (gas phase, electronic energies; closed-shell steps only; machine-learned potential)

**C[C@@H]1[C@@H](C)OCS[C@H]1C**
* C=C[C@@H](C)[C@H](C)SCO, Ea = 3.09 ± 0.03 eV, ΔE +0.81 ± 0.03 eV
* C=C[C@H](C)[C@@H](C)OCS, Ea = 3.13 ± 0.09 eV, ΔE +0.96 ± 0.03 eV
* C/C=C(\C)C(C)OCS, Ea = 3.22 ± 0.09 eV, ΔE +0.77 ± 0.03 eV
* C/C=C(\C)C(C)SCO, Ea = 3.40 ± 0.03 eV, ΔE +0.48 ± 0.03 eV